[4+2] cycloaddition, calculated (electronic energies, gas phase; relative to separate molecules; machine-learned potential)

(barrier, reaction energy; kcal/mol)
C=NC1=NC1.N#COCBr → BrCOC1=NCN=C2CN21: 13.6 ± 0.7, -38.6 ± 0.7
CC#C/C=C/O.O=NC(=O)OO → CC1=C=CC(O)ON1C(=O)OO: 3.2 ± 0.8, -23.6 ± 0.9
C=CC=C(C)C.O=C1C(F)=C1Cl → C=C[C@@H]1C(C)(C)OC2=C(F)[C@@]21Cl: 31.6 ± 0.8, +6.8 ± 0.8
C/C=C/N=S.CCC#CCO → CCC1=C(CO)C(C)C=NS1: 13.9 ± 2.1, -71.8 ± 2.1
C/C=C(\S)CBr.C=CC(=C)OCl → C[C@@H]1CC(OCl)=CC[C@@]1(S)CBr: 23.9 ± 0.9, -42.0 ± 0.8
CC1N=C1CBr.FC(=S)/N=C\Cl → C[C@@H]1N2[C@H](Cl)N=C(F)S[C@@]12CBr: 3.9 ± 0.8, -43.0 ± 0.8
CC1N=C1CBr.FC(=S)/N=C\Cl → C[C@@H]1N2[C@@H](Cl)N=C(F)S[C@]12CBr: 7.7 ± 0.9, -40.1 ± 0.8
C=CC=C(C)C.O=C1C(F)=C1Cl → CC1(C)C=CCOC12C(F)=C2Cl: 42.9 ± 0.9, -15.4 ± 0.8
CC1CC12C=C2.O=C=C=C(O)O → C[C@@H]1C[C@@]12[C@@H]1OC#CC(O)(O)[C@@H]12: 35.5 ± 0.5, +9.2 ± 0.6
C=C(Cl)C(C)=S.CC(=O)F → CC1=C(Cl)COC(C)(F)S1: 20.3 ± 0.7, -12.0 ± 0.7
C#CC(=C)C=O.SC1=CCSS1 → O=CC1=C=C[C@@H]2CSS[C@]2(S)C1: 26.2 ± 0.8, -20.9 ± 0.8
C/C=C(\S)CBr.C=CC(=C)OCl → C[C@@H]1CC=C(OCl)C[C@@]1(S)CBr: 23.9 ± 0.8, -42.3 ± 0.8